Lowest calculated barriers found (gas phase, no zero-point energy; reactants and products apart; closed-shell steps only; ±0.6 kcal/mol)

reaction, barrier, reaction energy (kcal/mol)
CNC.OCC(F)F >> C=O.CNC.FCF  59.5  23.2
CNC.OCC(F)F >> C=NC.OCC(F)F.[H][H]  68.6  30.2